Isomers by computed energy, kcal/mol (gas phase, electronic energies; best shapes found; machine-learned potential, ±0.6 kcal/mol)

isomer,energy
CC(=O)NC1CCOC1=O,0
C/C(O)=N\C1CCOC1=O,13
CC(=O)NC(C=O)CC=O,20
CCOC(=O)/C=N\C(C)=O,25
C=C(O)NC1CCOC1=O,26

---

isomer,energy
CCCNCC(=O)ON,0
NOC1CNCCCO1,18
C=CCNCC(O)ON,24
C=NCC(ON)OCC,31
NO/C=C\NCCCO,31
C=CCOC(CN)ON,32
NO[C-]1C[NH2+]CCCO1,89